Hydrogen transfer between molecules: 6 computed examples (electronic energies, gas phase; relative to separate molecules; products in contact; closed-shell steps only)

reaction energy, barrier in kJ/mol
- C1=CSC=NO1.N=C=C(S)C=O → C1=CSC=[NH+]O1.N#C/C(S)=C\[O-]: 4 ± 4, 25 ± 4
- C=C(N)C#CN.NC(O)(S)N=O → CC(N)=C=C=[NH2+].NC(O)([S-])N=O: -8 ± 4, 35 ± 4
- CC(C)=C(S)Cl.COC1=NN=CC1=S → CC(C)=C([S-])Cl.COC1=N[NH+]=CC1=S: -34 ± 9, 39 ± 4
- CC(Cl)=C=O.CC1C(O)=C1S → CC(Cl)C#[O+].CC1C(O)=C1[S-]: 81 ± 9, 99 ± 9
- CC(C)=NC=S.NN1C=CCC1 → CC(C)/N=C\[S-].N[N+]1=CC=CC1: 34 ± 4, 157 ± 4
- C/C([O-])=C/[NH+]=N\C=O.C=C1C(O)N1O → C=C1C(O)=[N+]1O.CC(=O)CN/N=C\[O-]: 180 ± 9, 248 ± 9